Lowest calculated barriers found (gas phase, no zero-point energy; reactants and products apart; machine-learned potential, ±0.9 kcal/mol)

reaction, barrier, reaction energy (kcal/mol)
FC#CC12[CH-][S+]1O2.O=C=NC(=O)O>>O=C=NC1(C#CF)CSO1.O=C=O  33.5  -21.0
FC#CC12[CH-][S+]1O2.O=C=NC(=O)O>>O=C=N/C(=C(/F)C(=O)O)C12[CH-][S+]1O2  47.7  -49.6